Substituent effects on [R]CCl with nitrone, computed (gas phase, electronic energies; relative to separate molecules; lowest routes found)

R = benzyl: C=[N+](C)[O-].ClCCc1ccccc1 → CN(CCl)OCCc1ccccc1

barrier, eV
C=[N+](C)[O-].NCCCl → CN(CCl)OCCN: 1.64 ± 0.03
C=[N+](C)[O-].ClCBr → CN(CCl)OCBr: 1.82 ± 0.02
C=[N+](C)[O-].CC(=O)NCCl → CC(=O)NCON(C)CCl: 1.57 ± 0.03
C=[N+](C)[O-].CCl → CON(C)CCl: 1.66 ± 0.02
C=[N+](C)[O-].ClCC1CO1 → CN(CCl)OCC1CO1: 1.38 ± 0.03
C=[N+](C)[O-].ClCCc1ccccc1 → CN(CCl)OCCc1ccccc1: 1.38 ± 0.04